Isomers by computed energy, kcal/mol (electronic energies, gas phase; best shapes found; from a machine-learned potential, ±0.6 kcal/mol)

isomer,energy
CCC1(C)SC(S)(S)OC1=N,0.0
CCC(C)(S)C(=N)OC(=S)S,6.0
CC[C@@]1(C)S[C@]1(N)OC(=S)S,6.6

isomer,energy
CC1=C(O)C(Cl)=NC1,0.0
CC1C=C(O)C(Cl)=N1,1.2
CC1C=NC(Cl)=C1O,7.7
CC1(O)C=CN=C1Cl,10.0
CC1=CN=C(Cl)C1O,10.9

isomer,energy
CC1=NPC/C1=C(/C)N,0.0
C=C1NPCC1C(C)=N,4.9
C=C(N)C1=C(C)NPC1,5.1
C=C1NPC/C1=C(/C)N,5.1

isomer,energy
CS(=O)(=O)Cc1ccc(N)cc1,0.0
CS(=O)(=O)CC1=CCC(=N)C=C1,29.1
C=S(=O)(O)Cc1ccc(N)cc1,46.5